Computed reactions, easiest found (gas phase, no zero-point energy; products apart; closed-shell steps only)

{
 "reactant": "BC1(C)NC(Cl)=C1Br",
 "reactions_kj_mol": [
  {
   "product": "B/C(C)=C(/Br)C(=N)Cl",
   "reaction_energy": -75,
   "barrier": 104,
   "error": 2,
   "type": "ring opening"
  },
  {
   "product": "CC1=C(Br)C(Cl)=[NH+][BH2-]1",
   "reaction_energy": -221,
   "barrier": 104,
   "error": 2,
   "type": "[1,2] shift of a group"
  },
  {
   "product": "BC1(Cl)NC(C)=C1Br",
   "reaction_energy": -1,
   "barrier": 106,
   "error": 2,
   "type": "[1,3] shift of a group"
  }
 ]
}
{
 "reactant": "C=C1O[C@@]1(C)[C@H](C)F",
 "reactions_kj_mol": [
  {
   "product": "C[C@H](F)[C@@]1(C)CC1=O",
   "reaction_energy": -26,
   "barrier": 118,
   "error": 9,
   "type": "[1,3] shift of a group"
  },
  {
   "product": "C=C(O)C(=C)C(C)F",
   "reaction_energy": -78,
   "barrier": 226,
   "error": 2
  },
  {
   "product": "C=C(O)/C(C)=C(/C)F",
   "reaction_energy": -83,
   "barrier": 233,
   "error": 2
  },
  {
   "product": "C=CC1(C)OC1=C.F",
   "reaction_energy": 67,
   "barrier": 277,
   "error": 2,
   "type": "loss of hydrogen fluoride"
  },
  {
   "product": "C#C[C@@](C)(O)[C@H](C)F",
   "reaction_energy": -10,
   "barrier": 309,
   "error": 2
  }
 ]
}
{
 "reactant": "C=CC(=O)C(C)(N)C=C",
 "reactions_kj_mol": [
  {
   "product": "C=C[C@@]1(C)N[C@@]1(O)C=C",
   "reaction_energy": 77,
   "barrier": 244,
   "error": 3
  },
  {
   "product": "C/C=C(\\C)N.C=C=C=O",
   "reaction_energy": 164,
   "barrier": 302,
   "error": 3
  }
 ]
}
{
 "reactant": "C[C@@H](Br)[C@]1(N)S[C@H]1CF",
 "reactions_kj_mol": [
  {
   "product": "C/C(Br)=C(/N)C(S)CF",
   "reaction_energy": 9,
   "barrier": 142,
   "error": 3
  },
  {
   "product": "C[C@@H](Br)[C@H](N)C(=S)CF",
   "reaction_energy": 25,
   "barrier": 175,
   "error": 3
  },
  {
   "product": "CC(Br)/C(N)=C(\\S)CF",
   "reaction_energy": 7,
   "barrier": 193,
   "error": 3
  },
  {
   "product": "C[C@@H](Br)C(=N)[C@@H](S)CF",
   "reaction_energy": 7,
   "barrier": 232,
   "error": 3
  },
  {
   "product": "Br.C=C[C@]1(N)S[C@H]1CF",
   "reaction_energy": 100,
   "barrier": 248,
   "error": 3,
   "type": "loss of hydrogen bromide"
  },
  {
   "product": "C=C1S[C@@]1(N)[C@@H](C)Br.F",
   "reaction_energy": 67,
   "barrier": 315,
   "error": 3,
   "type": "loss of hydrogen fluoride"
  }
 ]
}